Calculated reactions, lowest barriers found (gas phase, electronic energies; products apart; closed-shell steps only; from a machine-learned potential)

{
  "reactant": "C=C1CCNC1Cl",
  "reactions_kcal_mol": [
    {
      "product": "C=C1C=NCC1.Cl",
      "barrier": 17.6,
      "reaction_energy": 11.2,
      "error": 0.5,
      "type": "loss of hydrogen chloride"
    },
    {
      "product": "C=C1[CH-][NH+]=CC1.Cl",
      "barrier": 40.6,
      "reaction_energy": 44.1,
      "error": 0.6,
      "type": "loss of hydrogen chloride"
    },
    {
      "product": "Cl[C@@]12CCN[C@@H]1C2",
      "barrier": 42.5,
      "reaction_energy": 15.3,
      "error": 0.5
    },
    {
      "product": "CC1=CN=CC1.Cl",
      "barrier": 77.7,
      "reaction_energy": 8.5,
      "error": 0.5,
      "type": "loss of hydrogen chloride"
    },
    {
      "product": "C=NC(Cl)C(=C)C",
      "barrier": 81.5,
      "reaction_energy": 15.0,
      "error": 0.5
    },
    {
      "product": "C/C(=C\\Cl)CC=N",
      "barrier": 82.4,
      "reaction_energy": 8.9,
      "error": 2.1
    },
    {
      "product": "C[C@@]12CCN1[C@@H]2Cl",
      "barrier": 92.9,
      "reaction_energy": 31.6,
      "error": 0.5
    }
  ]
}
{
  "reactant": "CC(CC[N+](=O)[O-])OS(=O)(=O)O",
  "reactions_kcal_mol": [
    {
      "product": "CC(O)CC[N+](=O)[O-].O=S(=O)=O",
      "barrier": 37.8,
      "reaction_energy": 28.3,
      "error": 0.8
    },
    {
      "product": "C=CC(C)OS(=O)(=O)O.O=NO",
      "barrier": 53.5,
      "reaction_energy": 20.7,
      "error": 0.8
    },
    {
      "product": "CC(CCON=O)OS(=O)(=O)O",
      "barrier": 69.8,
      "reaction_energy": 3.1,
      "error": 0.8,
      "type": "[1,2] shift of a group"
    },
    {
      "product": "C=[N+]([O-])OCC(C)OS(=O)(=O)O",
      "barrier": 102.7,
      "reaction_energy": 25.5,
      "error": 0.9,
      "type": "[1,3] shift of a group"
    }
  ]
}
{
  "reactant": "C=C1N=C[C@@H](F)[C@]1(F)CC",
  "reactions_kcal_mol": [
    {
      "product": "C=C1N=CC(F)/C1=C/C.F",
      "barrier": 62.1,
      "reaction_energy": 10.0,
      "error": 0.7,
      "type": "loss of hydrogen fluoride"
    },
    {
      "product": "CC1=N[C@@H]2CC[C@@]1(F)[C@@H]2F",
      "barrier": 65.8,
      "reaction_energy": -13.2,
      "error": 2.1
    },
    {
      "product": "CCC1(F)C(F)=CN=C1C",
      "barrier": 73.9,
      "reaction_energy": 0.5,
      "error": 0.7,
      "type": "[1,5] hydrogen shift"
    },
    {
      "product": "CCC1(F)C/C1=N/C=C/F",
      "barrier": 74.3,
      "reaction_energy": 39.9,
      "error": 0.7,
      "type": "[1,5] shift of a group"
    },
    {
      "product": "CCC1(F)C=CN=C1CF",
      "barrier": 85.5,
      "reaction_energy": 2.1,
      "error": 2.1,
      "type": "[1,5] shift of a group"
    }
  ]
}